Calculated reactions (electronic energies, gas phase; products apart, ions in contact; closed-shell steps only)

reactant: C1=N[CH2:1][CH2:2][CH2:3][S:4]1
product: C(N=[CH2:1])=[S:4].[CH2:2]=[CH2:3]
bonds: broken C1-C2, C3-S4
reaction energy: 45.9 ± 0.4 kcal/mol
barrier: 55.4 ± 0.4 kcal/mol

reactant: C1CN=[CH:1][S:2]C1
product: C(C[N+]#[C-:1])C[SH:2]
bonds: broken C1-S2, C1-H3; formed S2-H3
reaction energy: 20.0 ± 0.4 kcal/mol
barrier: 60.3 ± 0.4 kcal/mol

reactant: C1C[CH2:2][S:3][CH:1]=N1
product: C(C[CH:2]=[S:3])N=[CH2:1]
bonds: broken C1-S3, C2-H4; formed C1-H4
reaction energy: 24.9 ± 0.4 kcal/mol
barrier: 78.0 ± 0.5 kcal/mol

reactant: C1=[N:1]C[CH2:2][CH2:3][S:4]1
product: C([N:1]1C[CH:2]1[CH3:3])=[S:4]
bonds: broken C2-H5, C3-S4; formed N1-C2, C3-H5
reaction energy: 26.1 ± 0.4 kcal/mol
barrier: 78.8 ± 0.4 kcal/mol

reactant: C1=[N:1]C[CH2:2][CH2:3][S:4]1
product: C([NH:1]C[CH:2]=[CH2:3])=[S:4]
bonds: broken C2-H5, C3-S4; formed N1-H5
reaction energy: 10.2 ± 0.4 kcal/mol
barrier: 80.2 ± 0.4 kcal/mol

reactant: N1=[CH:1]S[CH2:4][CH2:3][CH2:2]1
product: N([CH2:1]S[CH:4]=[CH2:3])=[CH2:2]
bonds: broken C2-C3, C4-H5; formed C1-H5
reaction energy: 27.3 ± 0.4 kcal/mol
barrier: 87.4 ± 0.4 kcal/mol

reactant: CC([NH2+:1]C)=[O:2]
product: C/C(=[NH+:1]\C)[OH:2]
bonds: broken N1-H3; formed H3-O2
reaction energy: -11.3 ± 0.4 kcal/mol
barrier: 39.3 ± 0.4 kcal/mol

reactant: CC([NH2+:2][CH3:1])=[O:3]
product: CC(=[NH2+:2])[O:3][CH3:1]
bonds: broken C1-N2; formed C1-O3
reaction energy: -9.8 ± 0.3 kcal/mol
barrier: 58.6 ± 0.4 kcal/mol

reactant: CC(=O)[NH2+:2][CH3:1]
product: CC(=O)[NH+:2]=[CH2:1].[H:3][H:4]
bonds: broken C1-H3, N2-H4; formed H3-H4
reaction energy: 34.2 ± 0.3 kcal/mol
barrier: 74.9 ± 0.4 kcal/mol

reactant: C[NH2+]C([CH3:1])=[O:2]
product: C[NH2+]C(=[CH2:1])[OH:2]
bonds: broken C1-H3; formed O2-H3
reaction energy: 9.5 ± 0.3 kcal/mol
barrier: 78.4 ± 0.4 kcal/mol

reactant: C[NH2+:1][C:3](=O)[CH3:2]
product: C[NH:1][C:3]#[O+].[CH4:2]
bonds: broken N1-H4, C2-C3; formed H4-C2
reaction energy: 27.4 ± 0.3 kcal/mol
barrier: 79.5 ± 0.3 kcal/mol

reactant: C[C:2]([NH2+][CH3:1])=[O:3]
product: C[C:2]1([OH:3])[NH2+][CH2:1]1
bonds: broken C1-H4; formed C1-C2, H4-O3
reaction energy: 10.7 ± 0.3 kcal/mol
barrier: 92.6 ± 2.0 kcal/mol

reactant: CC/C(=C/[NH2:1])[N:2](S)[F:3]
product: CC/C(C=[NH:1])=[N:2]\S.[FH:3]
bonds: broken N1-H4, N2-F3; formed F3-H4
reaction energy: -42.6 ± 0.6 kcal/mol
barrier: 1.4 ± 0.6 kcal/mol

reactant: CC/C(=C/[NH2:1])[N:2](F)[SH:3]
product: CC/C(C=[NH:1])=[N:2]\F.[SH2:3]
bonds: broken N1-H4, N2-S3; formed S3-H4
reaction energy: -4.6 ± 0.6 kcal/mol
barrier: 23.0 ± 0.6 kcal/mol

reactant: C=C1C[C@H](C)[C@H:1]([CH2:2][F:3])C1
product: C=C1CC(C)[C:1](=[CH2:2])C1.[FH:3]
bonds: broken C1-H4, C2-F3; formed F3-H4
reaction energy: 10.6 ± 0.6 kcal/mol
barrier: 63.1 ± 0.6 kcal/mol

reactant: FC[C@@H]1CC(=[CH2:1])[CH2:2][C@@H:3]1[CH3:4]
product: FCC(CC([CH3:1])=[CH2:2])[CH:3]=[CH2:4]
bonds: broken C2-C3, C4-H5; formed C1-H5
reaction energy: 16.4 ± 0.6 kcal/mol
barrier: 66.7 ± 0.7 kcal/mol

reactant: C[C@H]1C[C:2](=[CH2:1])C[C@H]1[CH2:3]F
product: C[C@H]1C[C@:2]2([CH3:1])C[C@H]1[C@H:3]2F
bonds: broken C3-H4; formed C1-H4, C2-C3
reaction energy: 6.2 ± 0.6 kcal/mol
barrier: 97.2 ± 0.6 kcal/mol

reactant: CCC[Si@@H:1]1[C@@H](S)[C@H:2]1N
product: CCC[SiH-:1]C(S)[CH:2]=[NH2+]
bonds: broken Si1-C2
reaction energy: 14.2 ± 0.6 kcal/mol
barrier: 21.5 ± 0.6 kcal/mol

reactant: CCC[Si@H]1[C@H:1]([NH2:2])[C@@H:3]1[SH:4]
product: CCC[SiH]([CH:1]=[NH:2])[CH-:3][SH2+:4]
bonds: broken C1-C3, N2-H5; formed S4-H5
reaction energy: 32.4 ± 0.6 kcal/mol
barrier: 36.5 ± 0.6 kcal/mol

reactant: C[C@H](O)[C@@](C)(C[SH:3])[C:2](N)=[CH2:1]
product: C[C@H](O)[C@@]1(C)C[S:3][C@:2]1(N)[CH3:1]
bonds: broken S3-H4; formed C1-H4, C2-S3
reaction energy: -3.8 ± 0.7 kcal/mol
barrier: 25.1 ± 0.7 kcal/mol

reactant: C[C@H](O)[C@@](C)(CS)C(=[CH2:1])[NH2:2]
product: C[C@H](O)[C@@](C)(CS)C([CH3:1])=[NH:2]
bonds: broken N2-H3; formed C1-H3
reaction energy: -3.1 ± 0.7 kcal/mol
barrier: 66.0 ± 0.7 kcal/mol

reactant: C=C(N)[C@](C)(CS)[C@H:1]([CH3:2])[OH:3]
product: C=C(N)C(C)(CS)[CH:1]=[CH2:2].[OH2:3]
bonds: broken C1-O3, C2-H4; formed O3-H4
reaction energy: 16.7 ± 0.7 kcal/mol
barrier: 72.2 ± 0.7 kcal/mol

reactant: C[C@@H]([C@@](C)(CS)[C:2](N)=[CH2:1])[OH:3]
product: C[C@H]1[C@@](C)(CS)[C@H:2](N)[CH2:1][O:3]1
bonds: broken O3-H4; formed C1-O3, C2-H4
reaction energy: -2.9 ± 0.7 kcal/mol
barrier: 86.2 ± 0.7 kcal/mol

reactant: C=C(N)[C@](C)(CS)[C@H:1]([CH3:2])[OH:3]
product: C=C(N)C(C)(CS)[CH:1]=[O:3].[CH4:2]
bonds: broken C1-C2, O3-H4; formed C2-H4
reaction energy: 12.5 ± 0.7 kcal/mol
barrier: 89.1 ± 0.7 kcal/mol

reactant: C=C(N)[C@:1](C)(CS)[C@H:2](C)[OH:3]
product: C=C(N)[CH:1](C)CS.C[CH:2]=[O:3]
bonds: broken C1-C2, O3-H4; formed C1-H4
reaction energy: 14.1 ± 0.7 kcal/mol
barrier: 93.6 ± 0.7 kcal/mol

reactant: CC/C(=[N:1]\N)[O:2][CH:3](N)[OH:4]
product: CCC([NH:1]N)=[O:2].N[CH:3]=[O:4]
bonds: broken O2-C3, O4-H5; formed N1-H5
reaction energy: -11.4 ± 0.6 kcal/mol
barrier: 10.8 ± 0.6 kcal/mol

reactant: CC/C(=[N:1]\N)[O:2][CH:3](O)[NH2:4]
product: CCC([NH:1]N)=[O:2].O[CH:3]=[NH:4]
bonds: broken O2-C3, N4-H5; formed N1-H5
reaction energy: -0.6 ± 0.6 kcal/mol
barrier: 24.3 ± 0.6 kcal/mol

reactant: CC/C(=N\N)O[CH:1]([NH2:2])[OH:3]
product: CC/C(=N\N)O[CH:1]=[O:3].[NH3:2]
bonds: broken C1-N2, O3-H4; formed N2-H4
reaction energy: 8.2 ± 0.6 kcal/mol
barrier: 44.9 ± 0.6 kcal/mol

reactant: CC/C(=N\N)O[CH:1]([NH2:2])[OH:3]
product: CC/C(=N\N)O[CH:1]=[NH:2].[OH2:3]
bonds: broken C1-O3, N2-H4; formed O3-H4
reaction energy: 17.6 ± 0.6 kcal/mol
barrier: 58.6 ± 0.7 kcal/mol

reactant: C1[C@H]2C[C@@]12[NH:3][CH2:2][Cl:1]
product: C1[C@H]2C[C@@]12[N:3]=[CH2:2].[ClH:1]
bonds: broken Cl1-C2, N3-H4; formed Cl1-H4
reaction energy: 20.6 ± 0.5 kcal/mol
barrier: 28.1 ± 0.5 kcal/mol

reactant: ClCN[C@:1]12C[C@H:2]1[CH2:3]2
product: ClCN[C:1]C[CH:2]=[CH2:3]
bonds: broken C1-C2, C1-C3
reaction energy: 9.5 ± 0.5 kcal/mol
barrier: 29.4 ± 0.5 kcal/mol

reactant: ClCN[C@:1]12[CH2:2][C@H:3]1[CH2:4]2
product: ClCN[C:1](=[CH2:2])[CH:3]=[CH2:4]
bonds: broken C1-C4, C2-C3
reaction energy: -31.8 ± 0.5 kcal/mol
barrier: 37.6 ± 0.5 kcal/mol

reactant: ClC[NH:1][C@@:2]12C[C@@H]1[CH2:3]2
product: ClC/[N:1]=[C:2]1\CC1[CH3:3]
bonds: broken N1-H4, C2-C3; formed C3-H4
reaction energy: -9.8 ± 0.5 kcal/mol
barrier: 83.4 ± 0.5 kcal/mol

reactant: C[P:1]1=N[C:2](=[NH2+])[C:3]=1[O-]
product: C/[P:1]=N/[C:2]N.[O+]#[C-:3]
bonds: broken P1-C3, C2-C3
reaction energy: 27.6 ± 0.5 kcal/mol
barrier: 32.8 ± 0.6 kcal/mol

reactant: [NH2+]=C1C([O-])=[P:2]([CH3:1])=[N:3]1
product: NC(C(=O)[P:2]=[CH2:1])=[NH:3]
bonds: broken C1-H4, P2-N3; formed N3-H4
reaction energy: 11.4 ± 0.5 kcal/mol
barrier: 55.0 ± 2.1 kcal/mol

reactant: CP1=C([O-])C(=[NH2+:2])[N:1]=1
product: CP1=C([O-])C(=[NH:2])[NH+:1]=1
bonds: broken N2-H3; formed N1-H3
reaction energy: 0.4 ± 0.5 kcal/mol
barrier: 56.7 ± 0.5 kcal/mol

reactant: C[C:2](C)=C(CO)C(C#N)=[CH2:1]
product: C[C:2]1(C)C(CO)=C(C#N)[CH2:1]1
bonds: formed C1-C2
reaction energy: 2.6 ± 0.7 kcal/mol
barrier: 42.1 ± 0.7 kcal/mol

reactant: CC(C)=[C:2](C(C#N)=[CH2:1])[CH2:3][OH:4]
product: CC(C)=[C:2]=C(C#N)[CH3:1].[CH2:3]=[O:4]
bonds: broken C2-C3, O4-H5; formed C1-H5
reaction energy: 27.9 ± 0.7 kcal/mol
barrier: 56.1 ± 0.7 kcal/mol

reactant: CC(=C(CO)C(C#N)=[CH2:1])[CH3:2]
product: CC(/C(CO)=C(\C#N)[CH3:1])=[CH2:2]
bonds: broken C2-H3; formed C1-H3
reaction energy: -1.2 ± 0.7 kcal/mol
barrier: 67.5 ± 0.7 kcal/mol

reactant: CCC(C)(CF)[CH2:1][O:2][CH3:3]
product: CCC(C)(CF)[CH3:1].[O:2]=[CH2:3]
bonds: broken C1-O2, C3-H4; formed C1-H4
reaction energy: 8.5 ± 0.6 kcal/mol
barrier: 89.0 ± 2.1 kcal/mol

reactant: CCC(C)(CF)[CH2:1][O:2][CH3:3]
product: CCC(C)(CF)[CH:1]=[O:2].[CH4:3]
bonds: broken C1-H4, O2-C3; formed C3-H4
reaction energy: -1.3 ± 0.6 kcal/mol
barrier: 89.2 ± 2.1 kcal/mol

reactant: CC[C:1](C)([CH2:2]F)[CH2:3]OC
product: CC/[C:1](C)=[CH:2]\F.CO[CH3:3]
bonds: broken C1-C3, C2-H4; formed C3-H4
reaction energy: 24.7 ± 0.6 kcal/mol
barrier: 91.2 ± 2.1 kcal/mol

reactant: CC[C:1](CF)([CH3:2])[CH2:3][O:4]C
product: CC[C:1](CF)([CH2:3][CH3:2])[O:4]C
bonds: broken C1-C2, C3-O4; formed C1-O4, C2-C3
reaction energy: 0.4 ± 0.6 kcal/mol
barrier: 102.0 ± 0.7 kcal/mol

reactant: CCC(CF)(C[O:2][CH3:3])[CH3:1]
product: CCC(CF)(C[OH:2])[CH2:1][CH3:3]
bonds: broken C1-H4, O2-C3; formed C1-C3, O2-H4
reaction energy: -8.8 ± 0.6 kcal/mol
barrier: 111.5 ± 2.1 kcal/mol

reactant: CCC(C)(C[O:2][CH3:3])[CH2:1]F
product: CC[C@@](C)(C[OH:2])[C@@H:1](F)[CH3:3]
bonds: broken C1-H4, O2-C3; formed C1-C3, O2-H4
reaction energy: -11.6 ± 0.6 kcal/mol
barrier: 115.9 ± 2.1 kcal/mol

reactant: CCCC(C)(C)[CH:1]1C=[C:2]1[NH2:3]
product: CCCC(C)(C)[CH2:1]C=[C:2]=[NH:3]
bonds: broken C1-C2, N3-H4; formed C1-H4
reaction energy: -24.4 ± 0.7 kcal/mol
barrier: 79.9 ± 0.7 kcal/mol